Lowest calculated barriers found (gas phase, electronic energies; products apart; closed-shell steps only; machine-learned potential)

**CP[C@]1(C)C[C@H]1F**
1. C/P=C(\C)CCF; barrier 243 ± 2 kJ/mol   energy change -36 ± 2 kJ/mol
2. C.C/P=C1/CC1F; barrier 402 ± 9 kJ/mol   energy change 123 ± 2 kJ/mol  (loss of methane)

---

**CC(=N/O)/C(F)=N/[SiH3]**
1. C/C(N=O)=C(\F)N[SiH3]; barrier 50 ± 2 kJ/mol   energy change 32 ± 2 kJ/mol  ([1,5] hydrogen shift)
2. CC(=C=N[SiH3])N=O.F; barrier 127 ± 2 kJ/mol   energy change 137 ± 2 kJ/mol  (loss of hydrogen fluoride)